Isomers, calculated energies in eV (gas phase, no zero-point energy; best shapes found; machine-learned potential)

| isomer | energy |
|---|---|
| CO/C=C1\C=NCCC1 | 0.00 |
| COCC1=CN=CCC1 | 0.13 ± 0.03 |
| CO/C=C1\[C]NCCC1 | 1.58 ± 0.03 |
| CO[C]C1C=NCCC1 | 1.95 ± 0.03 |

| isomer | energy |
|---|---|
| CCCCC(Cl)C(=O)OC | 0.00 |
| CCCCC(=O)C(Cl)OC | 0.73 ± 0.03 |
| CCC/C=C(/Cl)C(O)OC | 1.15 ± 0.03 |
| CCCC[C@@]1(Cl)O[C@H]1OC | 1.55 ± 0.03 |
| CCCCC(O)(Cl)[C]OC | 2.91 ± 0.03 |

| isomer | energy |
|---|---|
| CC1=C(S)COC1N | 0.00 |
| COC(N)C(C)=C=S | 1.03 ± 0.02 |
| C=[O+]C(N)/C(C)=C/[S-] | 2.85 ± 0.09 |

| isomer | energy |
|---|---|
| Cc1c(N)n(C)c2ocnc12 | 0.00 |
| CC1C(=N)N(C)c2ocnc21 | 0.00 |
| CC1=C([NH-])[NH+](C)c2ocnc21 | 1.91 ± 0.03 |

| isomer | energy |
|---|---|
| CB1C#CCOCO1 | 0.00 |
| CBC#CCOC=O | 0.45 ± 0.02 |
| CB=CC1COC1=O | 0.56 ± 0.02 |
| C=C=C(BC)OC=O | 0.66 ± 0.02 |

| isomer | energy |
|---|---|
| CC1=NCCP2CC2(C)C1=S | 0.00 |
| CC1=NCC=PC(C)(C)C1=S | 0.13 ± 0.03 |
| C=C1NCCP2CC2(C)C1=S | 0.16 ± 0.03 |
| CC1=N/C/C=P/C\C(C)=C\1S | 1.76 ± 0.04 |

| isomer | energy |
|---|---|
| CCC(=S)NC#CC(C)=O | 0.00 |
| C=C(O)C=C=NC(=S)CC | 0.16 ± 0.03 |
| C=C(O)c1[c-][nH+]c(CC)s1 | 0.43 ± 0.03 |
| CCC(=S)N=C=C=C(C)O | 0.44 ± 0.03 |
| C=C(O)C#CNC(=S)CC | 0.45 ± 0.03 |
| C=C(O)C#C/N=C(/S)CC | 0.62 ± 0.03 |

| isomer | energy |
|---|---|
| CC1=NPCC1C | 0.00 |
| C=C1NPCC1C | 0.13 ± 0.02 |
| C=PNC(=C)CC | 0.82 ± 0.02 |
| CC1=[NH+][P-]CC1C | 0.84 ± 0.02 |
| CC(=N)C(C)C=P | 1.11 ± 0.02 |
| C=C1[NH2+]PC[C-]1C | 2.76 ± 0.02 |

| isomer | energy |
|---|---|
| C/C(SN)=C(/Cl)C(=O)C#N | 0.00 |
| CC1(SN)OC(C#N)=C1Cl | 0.97 ± 0.03 |
| CC1=C(Cl)C(C#N)(SN)O1 | 0.97 ± 0.03 |
| C[C@@]12O[C@@H](C#N)[C@]1(Cl)NS2 | 1.01 ± 0.03 |

| isomer | energy |
|---|---|
| Cc1ccc(C[O-])cc1 | 0.00 |
| Cc1ccc([CH-]O)cc1 | 0.60 ± 0.02 |
| Cc1c[c-]c(CO)cc1 | 0.64 ± 0.02 |
| C=C1C=CC(C)([O-])C=C1 | 0.86 ± 0.02 |
| C=C1C=CC(C)=CC1[O-] | 1.21 ± 0.02 |
| CC1=C/C=[C-]/CO/C=C\1 | 3.88 ± 0.02 |